[1,5] shift of a group: 12 computed examples (gas phase, no zero-point energy; closed-shell steps only; from a machine-learned potential)

(barrier, reaction energy; kcal/mol)
CS[SiH2]SSC#CC(=S)Cl>>CS[SiH2]SSC(Cl)=C=C=S  43.1 ± 0.9  -5.0 ± 0.7
CC(S)C#CC(=S)Br>>CC=C=C=C(Br)SS  51.2 ± 0.6  +4.7 ± 0.6
C=CC1CC=CC=C1Cl>>C=CC1C=CC(Cl)=CC1  49.2 ± 0.6  +1.1 ± 0.6
C#CC(C)=C=C(C)F>>CC#CC(C)=C=CF  73.8 ± 0.6  +0.4 ± 0.6
O=C=C=C=NC1CO1>>O=C1C#CN=CCO1  49.9 ± 0.6  +11.0 ± 0.6
C=CC1(CC)C=C=C=C1N>>C=CC1C#CC(N)=C1CC  35.0 ± 2.1  -11.8 ± 0.9
C=C=C=C1OC=NNS1>>S=C1C#CCN/N=C\O1  58.6 ± 0.6  +5.5 ± 0.6
C=NC(=S)C(C)=C=CC>>C#C/C(C)=C(/N=C)SC  76.3 ± 0.6  +11.1 ± 0.6
C=CC1(C)OC=NC1=O>>C=CC1(C)O/C1=N/C=O  42.1 ± 0.6  +36.1 ± 0.7
CCC1=CN=C(CO)C1>>C=C1CC(O)(CC)C=N1  81.7 ± 2.1  +2.1 ± 0.6
C=CC#CC1(C)CC1>>CC1=C=C=CCCC1  64.6 ± 2.0  +8.1 ± 0.3
C#CC(C)=C=C(C)F>>CC=C=C(C)C#CF  104.6 ± 0.6  +15.9 ± 0.6